Calculated barriers (gas phase, no zero-point energy; relative to separate molecules; from a machine-learned potential)

BrC[CH2:1]C=[CH2:2].C=C(OC)[CH:3]=[CH2:4]>>C=C(OC)[CH:3]([CH2:2]/C=[CH:1]/CBr)[CH3:4]
broken C1-H5; formed C2-C3, H5-C4
activation energy 1.54 ± 0.03 eV

BrC[CH2:1]C=[CH2:2].C=C[C:4](OC)=[CH2:3]>>C=C[C:4](OC)([CH2:2]/C=[CH:1]\CBr)[CH3:3]
broken C1-H5; formed C2-C4, H5-C3
activation energy 1.95 ± 0.09 eV

C([CH2:1][Br:2])[CH:3]=[CH2:4].C=C(OC)[CH:5]=[CH2:6]>>C=C(OC)[C@@H:5]1[CH2:4][C@@H:3]2C[C@@H:1]2[CH2:6]1.[BrH:2]
broken C1-Br2, C1-H7; formed C1-C3, C1-C6, Br2-H7, C4-C5
activation energy 3.68 ± 0.03 eV

---

BrC[c:1]1cccc[cH:2]1.C(C=[CH2:4])=[CH2:3]>>BrC[C@:1]12C=CC=C[C@H:2]1[CH2:3]C=C[CH2:4]2
formed C1-C4, C2-C3
activation energy 1.62 ± 0.04 eV

BrCc1cc[cH:2][cH:1]c1.C(C=[CH2:4])=[CH2:3]>>BrCC1=C[C@@H:1]2[C@H:2](C=C1)[CH2:4]C=C[CH2:3]2
formed C1-C3, C2-C4
activation energy 1.62 ± 0.04 eV

BrC[c:1]1cc[cH:2]cc1.C=CC=[CH2:3]>>C=C/C=[CH:3]/[C:1]1(CBr)C=C[CH2:2]C=C1
broken C3-H4; formed C1-C3, C2-H4
activation energy 2.53 ± 0.04 eV

BrC[c:1]1cc[cH:2]cc1.C=C[CH:3]=C>>C=C[C:3](=C)[C:1]1(CBr)C=C[CH2:2]C=C1
broken C3-H4; formed C1-C3, C2-H4
activation energy 2.97 ± 0.04 eV

---

COC(C=[CH2:4])=[CH2:3].C[C:1](CBr)=[O:2]>>COC1=C[CH2:4][O:2][C:1](C)(CBr)[CH2:3]1
formed C1-C3, O2-C4
activation energy 1.12 ± 0.03 eV

C=C[C:3](OC)=[CH2:2].O=C(CBr)[CH3:1]>>C=C[CH:3](OC)[CH2:2][CH2:1]C(=O)CBr
broken C1-H4; formed C1-C2, H4-C3
activation energy 3.87 ± 0.04 eV

---

ClCOC=[C:4]=[CH2:3].N=CSC1=[CH:1][NH:2]1>>N=CSC1=[N:2][CH:1]1/[C:4](=C/OCCl)[CH3:3]
broken N2-H5; formed C1-C4, H5-C3
activation energy 0.25 ± 0.04 eV

ClCOC=[C:4]=[CH2:3].N=CSC1=[CH:1][NH:2]1>>N=CSC1=[N:2][CH:1]1[CH2:3]/[CH:4]=C\OCCl
broken N2-H5; formed C1-C3, H5-C4
activation energy 0.38 ± 0.04 eV